Calculated relative energies of isomers, eV (gas phase, no zero-point energy; best shapes found; machine-learned potential)

Cc1o/c(=N/F)ccc1N < C=C1O/C(=N/F)CC=C1N < C=C1OC([N-]F)=CCC1=[NH2+]
0.00, 0.25 ± 0.03, 2.17 ± 0.09

C=C1CC(S)C(=C)O1 < C#COC(=C)CCS < C=C1CCSC[C]O1
0.00, 1.94 ± 0.02, 2.34 ± 0.02